Lowest calculated barriers found (gas phase, no zero-point energy; reactants and products apart; closed-shell steps only; machine-learned potential)

Start: CC(=O)C=O.NN

| product | barrier (kcal/mol) | reaction energy (kcal/mol) |
|---|---|---|
| CC(=O)C(O)NN | 21 ± 1 | -23 ± 1 |
| C=O.CC(=O)NN | 59 ± 1 | -13 ± 1 |

Start: COCC=O.NN

| product | barrier (kcal/mol) | reaction energy (kcal/mol) |
|---|---|---|
| COCC(O)NN | 32 ± 1 | -17 ± 1 |
| COC.NNC=O | 62 ± 1 | -17 ± 1 |

Start: NN.O=Cc1ccncc1

| product | barrier (kcal/mol) | reaction energy (kcal/mol) |
|---|---|---|
| NNC=O.c1ccncc1 | 64 ± 1 | -14 ± 1 |
| NNC1CN=CC=C1C=O | 67 ± 1 | +12 ± 1 |

Start: NN.O=CO

| product | barrier (kcal/mol) | reaction energy (kcal/mol) |
|---|---|---|
| NNC=O.O | 36 ± 1 | -7 ± 1 |
| NNC(O)O | 36 ± 1 | -4 ± 1 |
| NNC(=O)O.[H][H] | 73 ± 1 | -3 ± 1 |

Start: NN.O=CC(F)F

| product | barrier (kcal/mol) | reaction energy (kcal/mol) |
|---|---|---|
| NNC(O)C(F)F | 22 ± 1 | -21 ± 1 |
| F.NNC(F)C=O | 58 ± 1 | -9 ± 1 |
| F.N[NH2+]/C([O-])=C/F | 78 ± 1 | +19 ± 1 |
| F.N[NH2+]/C([O-])=C\F | 81 ± 1 | +16 ± 1 |

Start: CC(=O)NC=O.NN

| product | barrier (kcal/mol) | reaction energy (kcal/mol) |
|---|---|---|
| CC(=O)/N=C/O.NN | 16 ± 1 | +14 ± 1 |
| C/C(O)=N\C=O.NN | 18 ± 1 | +15 ± 1 |
| CC(O)(NN)NC=O | 34 ± 1 | -5 ± 1 |
| CC(=O)NC(O)NN | 34 ± 1 | -11 ± 1 |

Start: C=O.NN

| product | barrier (kcal/mol) | reaction energy (kcal/mol) |
|---|---|---|
| NNCO | 24 ± 1 | -21 ± 1 |
| NNC=O.[H][H] | 57 ± 1 | -11 ± 1 |
| NC[NH2+][O-] | 92 ± 1 | +10 ± 1 |

Start: NC=O.NN

| product | barrier (kcal/mol) | reaction energy (kcal/mol) |
|---|---|---|
| N.NNC=O | 41 ± 1 | -6 ± 1 |
| NNC(N)O | 42 ± 1 | -4 ± 1 |

Start: NC(=O)C=O.NN

| product | barrier (kcal/mol) | reaction energy (kcal/mol) |
|---|---|---|
| N=C(O)C(O)NN | 19 ± 1 | -9 ± 1 |
| NNC(O)C(N)=O | 20 ± 1 | -19 ± 1 |
| N.NNC(=O)C=O | 38 ± 1 | -5 ± 1 |

Start: NN.O=Cc1ccc(C(F)(F)F)cc1

| product | barrier (kcal/mol) | reaction energy (kcal/mol) |
|---|---|---|
| NNC(O)c1ccc(C(F)(F)F)cc1 | 28 ± 1 | -14 ± 1 |

Start: O=CC1CC1.[N-]=[N+]=N

| product | barrier (kcal/mol) | reaction energy (kcal/mol) |
|---|---|---|
| [N-]=[N+]=NC(O)C1CC1 | 22 ± 1 | -11 ± 1 |
| N=[N+]=NCC/C=C/[O-] | 49 ± 1 | +42 ± 2 |
| [N-]=[N+]=NCCCC=O | 67 ± 2 | -23 ± 1 |

Start: NC=O.[N-]=[N+]=N

| product | barrier (kcal/mol) | reaction energy (kcal/mol) |
|---|---|---|
| [N-]=[N+]=NC(N)O | 22 ± 1 | +1 ± 1 |
| NC1NN=NO1 | 35 ± 1 | +16 ± 1 |
| N#N.[NH-][NH2+]C=O | 40 ± 1 | +13 ± 1 |
| NC1N=NNO1 | 50 ± 1 | +32 ± 1 |